Lowest calculated barriers found (gas phase, no zero-point energy; relative to separate molecules; products apart, ions in contact)

reaction, reaction energy, barrier (kcal/mol)
CC(=O)Cl.CO>>COC(C)=O.Cl,-13.2 ± 0.4,15.5 ± 0.4
CC(=O)Cl.CO>>COC(C)(O)Cl,-7.5 ± 0.4,35.9 ± 0.4
C1=CCC=C1.O=C(Cl)CB(O)O>>O=C(CB(O)O)[C@H]1C=C[C@@H](Cl)C1,-13.0 ± 0.8,38.2 ± 0.9
C1=CCC=C1.O=C(Cl)CB(O)O>>OB(O)CC(O)(Cl)C1C=CC=C1,-5.5 ± 0.8,40.2 ± 0.9
C1=CCC=C1.O=C(Cl)CB(O)O>>O=C(Cl)[C@H](B(O)O)[C@@H]1C=CCC1,-14.7 ± 0.8,48.4 ± 0.8
C1=CCC=C1.O=C(Cl)CB(O)O>>O=C(Cl)CB(O)OC1C=CCC1,-7.3 ± 0.8,51.9 ± 0.8
CC1OC=CS1.NCNS>>C[C@H]1O[C@@H](SNCN)CS1,-25.8 ± 0.7,33.2 ± 0.7
C=CC(=C)C.O=C(Cl)CF>>CC1=CCOC(Cl)(CF)C1,-23.0 ± 0.7,24.5 ± 0.7
C=CC(=C)C.O=C(Cl)CF>>C=C(C)C(Cl)CC(=O)CF,-17.5 ± 0.7,35.6 ± 0.7
C=CC(=C)C.O=C(Cl)CF>>C=C=C(C)CC(O)(Cl)CF,0.9 ± 0.7,37.2 ± 0.7
C=CC(=C)C.O=C(Cl)CF>>C=CC(C)(C)O/C(Cl)=C/F,7.8 ± 0.7,38.8 ± 0.7
C=CC(=C)C.O=C(Cl)CF>>C=C(C)C(C)O/C(Cl)=C/F,4.7 ± 0.7,40.4 ± 0.7
C=CC(=C)C.O=C(Cl)CF>>C=CC(C)(CCl)C(=O)CF,-13.8 ± 0.7,42.6 ± 0.7
C=CC(=C)OC.O=C(Cl)CO>>C=CC(Cl)(CC(=O)CO)OC,-14.0 ± 0.8,17.6 ± 0.8
C=CC(=C)OC.O=C(Cl)CO>>CO/C(=C/CCl)CC(=O)CO,-18.4 ± 0.8,24.1 ± 0.8
C=CC(=C)OC.O=C(Cl)CO>>COC1=CCC(Cl)(CO)OC1,-15.5 ± 0.8,29.3 ± 0.8
C=CC(=C)OC.O=C(Cl)CO>>C=C=C(CC(O)(Cl)CO)OC,2.6 ± 0.8,31.0 ± 0.8
C=CC(=C)OC.O=C(Cl)CO>>CO/C(C)=C/CC(O)C(=O)Cl,-24.1 ± 0.8,39.8 ± 2.1
C=CC(=C)OC.O=C(Cl)CO>>C=CC(CCl)(OC)C(=O)CO,-6.2 ± 0.8,44.4 ± 0.8
C=CC(=C)OC.O=C(Cl)CO>>CO/C(C)=C/COCC(=O)Cl,-13.3 ± 0.8,44.8 ± 0.8
C=CC(=C)OC.O=C(Cl)CO>>C=C(CCOCC(=O)Cl)OC,-13.2 ± 0.8,56.3 ± 0.8
CCCC(=O)Cl.CP(C)C>>CCCC(=O)[P+](C)(C)C.[Cl-],-5.9 ± 0.7,5.9 ± 0.7